Computed reactions and their energies (gas phase, electronic energies; products apart; closed-shell steps only; ±0.6 kcal/mol)

# CN(C)C(=O)CC(N)=O

| product | reaction energy (kcal/mol) |
|---|---|
| C=C(O)N(C)C.N=C=O | 42 |
| CN(C)C(=O)CC(=N)O | 14 |
| CN(C)/C(O)=C/C(N)=O | 20 |
| CN(C)C(=O)/C=C(\[NH3+])[O-] | 25 |
| C/N=C(\CC(N)=O)OC | 19 |
| C=NC.NC(=O)CC=O | 40 |

# CC#CCN(C)C(C)=O

| product | reaction energy (kcal/mol) |
|---|---|
| C=C=CC.C=NC(C)=O | 27 |
| C=C(O)N(C)CC#CC | 23 |
| CC1=C=CN(C)C1(C)O | 38 |